Easiest reactions found, calculated (gas phase, electronic energies; relative to separate molecules; products apart, ions in contact; closed-shell steps only)

reaction, barrier, reaction energy (eV)
CCC(NC)C(=O)OC>>CC/C([NH2+]C)=C(/[O-])OC,3.02 ± 0.03,+1.46 ± 0.03
CCC(NC)C(=O)OC>>CCC1C(=O)N1C.CO,3.28 ± 0.03,+2.17 ± 0.03
CCC(NC)C(=O)OC>>C/C=C/NC.COC=O,3.64 ± 0.03,+1.16 ± 0.03
CCC(NC)C(=O)OC>>C=O.CCC([C]O)NC,4.68 ± 0.03,+3.64 ± 0.03
BrNC1=NOC(Br)C1>>Br.BrNc1ccon1,1.48 ± 0.03,+0.06 ± 0.03
BrNC1=NOC(Br)C1>>Br/N=C1\CC(Br)ON1,2.18 ± 0.02,+0.07 ± 0.02
BrNC1=NOC(Br)C1>>Br[C@H]1C[C@@H]2N(Br)N2O1,3.22 ± 0.02,+1.50 ± 0.02
C=C[C@H]1CC[C@@H](F)O1>>C=CC1CC=CO1.F,2.45 ± 0.02,+0.91 ± 0.02
C=C[C@H]1CC[C@@H](F)O1>>C=CC(F)CCC=O,3.13 ± 0.02,+0.34 ± 0.02
C=C[C@H]1CC[C@@H](F)O1>>O=CCC/C=C/CF,3.17 ± 0.02,+0.43 ± 0.02
C=C[C@H]1CC[C@@H](F)O1>>C=C=CCCC(O)F,3.50 ± 0.02,+0.92 ± 0.02
C=C[C@H]1CC[C@@H](F)O1>>C=C/C=C/CC(O)F,3.51 ± 0.02,+0.24 ± 0.02
C=C[C@H]1CC[C@@H](F)O1>>C=C[C@H]1C[C@@H](F)CO1,3.71 ± 0.03,+0.46 ± 0.02
C=C[C@H]1CC[C@@H](F)O1>>C=CC(O)C/C=C\F,4.07 ± 0.02,+0.87 ± 0.02
NC[C@H](ON)[C@@H](N)Cl>>Cl.N=CC(CN)ON,1.20 ± 0.02,+0.84 ± 0.02
CC(S)=C=COCS>>C/C(S)=C\C=O.C=S,1.17 ± 0.03,-0.22 ± 0.02
CC(S)=C=COCS>>CC(=S)/C=C\OCS,1.85 ± 0.03,-0.80 ± 0.03
CC(S)=C=COCS>>C=S.CC(S)=C=CO,2.04 ± 0.02,+0.84 ± 0.02
CC(S)=C=COCS>>C#CC(C)S.O=CS,2.22 ± 0.02,+0.23 ± 0.02
CC(S)=C=COCS>>CC(S)C1=COCS1,2.51 ± 0.03,-1.22 ± 0.02
C=C(Cl)C(C)(CC)N(C)CN>>C=C(Cl)C(C)(CC)NC.C=N,2.31 ± 0.03,+0.66 ± 0.03
C=C(Cl)C(C)(CC)N(C)CN>>C=NCN.CC/C(C)=C(\C)Cl,2.61 ± 0.03,+0.36 ± 0.03
C=C(Cl)C(C)(CC)N(C)CN>>C=C.C=C(Cl)/C(C)=N/C.CN,4.20 ± 0.09,+1.64 ± 0.03
CC#CNCS.CC(N)C(=N)N>>CC(=C=NCS)C(N)(N)C(C)N,0.68 ± 0.04,-0.78 ± 0.04
C/N=C(\F)CN.NC1CP1F>>C/N=C(/CN)P1(F)(F)CC1N,1.43 ± 0.03,-0.26 ± 0.03
C/N=C(\F)CN.NC1CP1F>>C/N=C(/CN)P(F)CC=N.F,1.88 ± 0.03,-0.25 ± 0.03
CCN(C)[C@H](O)[C@@](C)(S)CC>>CCC(C)(S)C=O.CCNC,3.23 ± 0.09,+0.37 ± 0.03
C=C(O)C(N)(CC)ON>>CC/C(N)=C(\C)O.N=O,2.29 ± 0.09,+1.30 ± 0.03
C=C(O)C(N)(CC)ON>>C=C(O)C(=N)CC.NO,2.56 ± 0.03,+0.57 ± 0.03
C=C(O)C(N)(CC)ON>>CCC(N)(ON)C(C)=O,2.78 ± 0.03,-0.41 ± 0.03
CC(C)(Br)NC=O>>CC(C)=[NH+]C=O.[Br-],1.18 ± 0.02,+0.72 ± 0.02
CC(C)(Br)NC=O>>CC(C)(Br)/N=C/O,1.96 ± 0.02,+0.33 ± 0.02
CC(C)(Br)NC=O>>C=C(C)Br.N=CO,2.78 ± 0.02,+1.38 ± 0.02
CC(C)(Br)NC=O>>CC(C)(Br)N=C=O.[H][H],3.62 ± 0.02,+1.09 ± 0.02
CC1SC(C#N)=C1F>>C/C=C(\F)C(=S)C#N,1.17 ± 0.02,-0.15 ± 0.02
CC1SC(C#N)=C1F>>N=C=C1S[C@H]2C[C@@]12F,4.56 ± 0.02,+1.74 ± 0.02